Computed reactions and their energies (electronic energies, gas phase; products apart; ±0.9 kcal/mol)

**COC(=O)c1ccc(C(N)=O)cc1**

| product | reaction energy (kcal/mol) | kind |
|---|---|---|
| COC(=O)c1ccc(C(=N)O)cc1 | +11 | [1,3] hydrogen shift |
| COC(=O)c1ccccc1.N=C=O | +17 | loss of isocyanic acid |